Calculated relative energies of isomers, kcal/mol (gas phase, electronic energies; best shapes found; from a machine-learned potential, ±0.8 kcal/mol)

C=Cc1ccc([SiH3])c(O)c1Cl  0.0
C=CC1=C(Cl)C(=O)C([SiH3])C=C1  18.1
OC1=C(Cl)C2=CCC2C=C1[SiH3]  41.8
C=CC1=C(Cl)C(O)C(=[SiH2])C=C1  51.1

C=C/C(C)=N/CC(N)(O)O  0.0
C/C=C(C)\N=C\C(N)(O)O  1.0
CC1C/C1=N\CC(N)(O)O  20.8